Isomers by computed energy, kcal/mol (electronic energies, gas phase; best shapes found; ±0.7 kcal/mol)

C[C@H](C=O)N(C)[C@@H](C)C=O  0
CC(C=O)N(C)CCC=O  1
CC(C=O)N(C)C/C=C/O  9
C[C@@H](C=O)N(C)[C@@H]1C[C@H]1O  15
C/C(=C\O)N(C)[C@@H]1C[C@H]1O  23

---

CCCC(NCC)C(C)=O  0
CC/C=C\C(C)(O)NCC  12
C=C(O)C(CCC)NCC  13
CCC[C@@H]1N(CC)[C@]1(C)O  18
CCC[CH-]/[N+](CC)=C(\C)O  49